Computed reactions and barriers (gas phase, no zero-point energy; products apart; closed-shell steps only; ±0.5 kcal/mol)

reactant: CC(=O)CC[C@@H](O)[C@@H]([OH:1])[C:2](C)=[CH2:3]
product: CC(=O)CC[C@@H](O)[C@H]1[O:1][C:2]1(C)[CH3:3]
bonds: broken O1–H4; formed O1–C2, C3–H4
barrier: 69.0 kcal/mol
reaction energy: 8.6 kcal/mol

reactant: C=C(C)[C@H](O)[C@H](O)C[CH2:1]C(C)=[O:2]
product: C=C(C)[C@H](O)[C@H](O)C/[CH:1]=C(/C)[OH:2]
bonds: broken C1–H3; formed O2–H3
barrier: 77.8 kcal/mol
reaction energy: 7.4 kcal/mol

reactant: C=[C:3](C)[C@H:1]([C@@H](O)CCC(C)=O)[OH:2]
product: C=[CH:3]C.CC(=O)CCC(O)[CH:1]=[O:2]
bonds: broken C1–C3, O2–H4; formed C3–H4
barrier: 90.6 kcal/mol
reaction energy: 14.8 kcal/mol

reactant: C=C(C)[C@@H:1]([OH:2])[C@@H:3](O)CCC(C)=O
product: C=C(C)[CH:1]=[O:2].CC(=O)CC[CH2:3]O
bonds: broken C1–C3, O2–H4; formed C3–H4
barrier: 101.6 kcal/mol
reaction energy: 12.8 kcal/mol

reactant: CC(=O)CC[C@@H](O)[C@@H](O)[C:1]([CH3:2])=[CH2:3]
product: CC(=O)CC[C@@H](O)[C@@H](O)[C:1]#[CH:3].[CH4:2]
bonds: broken C1–C2, C3–H4; formed C2–H4
barrier: 124.2 kcal/mol
reaction energy: 37.3 kcal/mol

reactant: COC[C@H](O)[C@@H:1]([OH:2])[O:3]c1ccccc1
product: COCC(O)[CH:1]=[O:2].c1ccc([OH:3])cc1
bonds: broken C1–O3, O2–H4; formed O3–H4
barrier: 51.2 kcal/mol
reaction energy: 12.0 kcal/mol

reactant: COC[C@H](O)[C@H](O[c:2]1cccc[cH:3]1)[OH:1]
product: COC[C@H](O)C1O[C@@H:2]2C=CC=C[C@H:3]2[O:1]1
bonds: broken O1–H4; formed O1–C3, C2–H4
barrier: 93.2 kcal/mol
reaction energy: 37.2 kcal/mol